Computed activation energies (gas phase, electronic energies; relative to separate molecules; from a machine-learned potential, ±3 kJ/mol)

Start: C=C(N)OC1(CN)C=CS1
  C=C(N)O/C(=C/C=S)CN   barrier 68 kJ/mol
  NCC1=CC(CC(N)=O)S1   barrier 128 kJ/mol
  C=C(N)OC1=CCS1.C=N   barrier 255 kJ/mol

* * *

Start: C/C=C(\Br)C=O.N[C@H]1C[C@@]1(N)S
  C/C=C(\Br)[C@@H](O)N[C@H]1C[C@@]1(N)S   barrier 121 kJ/mol
  C/C=C(\Br)[C@H](O)N[C@@]1(S)C[C@@H]1N   barrier 127 kJ/mol

* * *

Start: CCC/C(=N\CC=O)OC
  CCCC1(OC)N=CCO1   barrier 209 kJ/mol
  CCC/C(=N\C=C\O)OC   barrier 276 kJ/mol
  C=C.C=C(NCC=O)OC   barrier 289 kJ/mol
  C=N/C(=C/CC)OC.C=O   barrier 305 kJ/mol
  C=N/C(=C\CC)OC.C=O   barrier 332 kJ/mol
  C=C(/N=C/C=O)OC.CC   barrier 354 kJ/mol
  C=O.CCC[C]NCC=O   barrier 370 kJ/mol
  C/N=C(\CC(C)C=O)OC   barrier 372 kJ/mol